CO/C=C/O with 13 partners: lowest calculated barriers found (gas phase, electronic energies; reactants and products apart; closed-shell steps only; from a machine-learned potential)

barrier and reaction energy in kcal/mol
pyridine → CO[C@H](C=O)[C@H]1C=CC=CN1   22.0 ± 0.8   -2.7 ± 0.8
hydrogen bromide → COC(Br)CO   16.5 ± 0.4   -25.2 ± 0.5
dimethylborane → COC(CO)B(C)C   3.8 ± 0.6   -32.2 ± 0.6
vinyl alcohol → CO[C@H](C=O)[C@H](C)O   21.9 ± 0.3   -34.5 ± 0.4
phenol → COC[C@H](O)[C@H]1C=CC=CC1=O   39.5 ± 0.5   -7.0 ± 0.5
hydroxyborane → COCC(O)BO   14.0 ± 0.5   -35.8 ± 0.5
hydrazine → COC(CO)NN   56.2 ± 0.5   -25.9 ± 0.5
silane → CO/C=C/O[SiH3].[H][H]   38.8 ± 0.4   -16.0 ± 0.4
hydrogen sulfide → COCC=O.S   29.5 ± 0.4   -8.1 ± 0.4
pyrrole → CO[C@H](C=O)[C@@H]1CC=CN1   31.5 ± 0.8   -10.6 ± 0.7
acetic acid → COC(C=O)C(C)(O)O   23.8 ± 0.4   -8.9 ± 0.4
ethanol → CCO.COCC=O   28.0 ± 0.3   -8.1 ± 0.3
isoprene → C=CC(C)(C)C(C=O)OC   22.9 ± 0.4   -30.0 ± 0.4